Calculated reaction energies (gas phase, electronic energies; relative to separate molecules; products apart, ions in contact; closed-shell steps only; ±0.6 kcal/mol)

From C=C(Cl)[C@](F)(Cl)B[C@@H](C)O
  C=C(Cl)[C@H](F)B(Cl)[C@@H](C)O   ΔE = -36 kcal/mol

From O=C1O[C@]1(F)[C@@H](S)Cl
  O=C(F)C(S)Cl.[C-]#[O+]   ΔE = -27 kcal/mol  (retro-[2+1] cycloaddition)
  Cl.O=C1OC1(F)C=S   ΔE = +17 kcal/mol  (loss of hydrogen chloride)

From C/C(O)=C/P.C=C(N)/C=C/S
  C=C(N)[C@H](C=S)[C@](C)(O)CP   ΔE = -16 kcal/mol  (addition)

From C=CCP(C)CO
  C=CC.C=PCO   ΔE = +31 kcal/mol  (loss of propene)
  C/P=C/O.C=CC   ΔE = +22 kcal/mol  (loss of propene)
  C=CCPC.C=O   ΔE = +21 kcal/mol  (loss of formaldehyde)
  CC1CP(C)CO1   ΔE = -15 kcal/mol
  CP1CCCOC1   ΔE = -12 kcal/mol
  OCP1CCCC1   ΔE = -16 kcal/mol

From CC(NN)N(C)N
  C/C=N\N.CNN   ΔE = +11 kcal/mol
  C.CN(N)/C=N/N   ΔE = +5 kcal/mol  (loss of methane)

From C[C@H]1CCCN2OC[C@H]12
  C=O.CC1C=NCCC1   ΔE = -27 kcal/mol  (retro-[2+2] cycloaddition)
  CC1CCCN=C1CO   ΔE = -53 kcal/mol

From CCOC(Cl)NCN
  CCO/C=[NH+]\CN.[Cl-]   ΔE = +6 kcal/mol  (dissociation)
  CCO/C=N\C[NH3+].[Cl-]   ΔE = +2 kcal/mol  (loss of chloride)
  CCOC=N.NCCl   ΔE = +5 kcal/mol
  CCO.NC/N=C/Cl   ΔE = +19 kcal/mol  (loss of ethanol)
  C=N.CCOC(N)Cl   ΔE = +18 kcal/mol
  C=C.NCNC(O)Cl   ΔE = +19 kcal/mol  (loss of ethylene)

From C=C(Br)C1=C(O)CCC1
  C/C(Br)=C1/CCCC1=O   ΔE = -10 kcal/mol  ([1,5] hydrogen shift)
  OC12CCCC1=C(Br)C2   ΔE = +22 kcal/mol  (ring closure (ring of 4))
  C/C(Br)=C1/CCC=C1O   ΔE = +2 kcal/mol  ([1,5] hydrogen shift)
  C=C(Br)C(=C=O)CCC   ΔE = +15 kcal/mol